Lowest calculated barriers found (electronic energies, gas phase; relative to the pair in contact; products in contact; closed-shell steps only; ±0.018 eV)

reaction, barrier, reaction energy (eV)
C=CO.C=O.[Cl-]>>C=CCl.[O-]CO,3.15,+2.06